Substituent effects on [R]CN with formonitrile oxide (addition), calculated (gas phase, no zero-point energy; relative to separate molecules; lowest routes found; machine-learned potential)

R = cyano: C#[N+][O-].N#CCN → N#CC(N)/C=N\O

barrier, reaction energy (kJ/mol)
R = dimethylphosphino, 184 ± 2, -148 ± 2
R = isopropyl, 197 ± 2, -145 ± 2
R = H, 202 ± 2, -143 ± 2
R = 4-pyridyl, 209 ± 9, -144 ± 3
R = difluoromethyl, 210 ± 2, -135 ± 2
R = cyano, 212 ± 2, -129 ± 2
R = methoxy, 226 ± 2, -141 ± 2